Calculated reactions, lowest barriers found (electronic energies, gas phase; products apart; machine-learned potential, ±0.7 kcal/mol)

CC1(C)[C@@H](C(Cl)=C=O)[C@H]1O

| product | barrier (kcal/mol) | reaction energy (kcal/mol) |
|---|---|---|
| CC(C)(C=O)/C=C(/Cl)C=O | 31 | -20 |
| C=C(C)C(O)/C=C(/Cl)C=O | 41 | -12 |
| CC1(C)C=C(Cl)C(=O)C1O | 43 | -39 |
| CC1(C)C(=O)C(Cl)=CC1O | 44 | -38 |
| CC1(C)[C@H]2C(Cl)=C(O)O[C@H]21 | 45 | -12 |
| CC(C)=C/C=C(/Cl)C(=O)O | 45 | -41 |

* * *

CCC(OC)OS

| product | barrier (kcal/mol) | reaction energy (kcal/mol) |
|---|---|---|
| CCC=O.COS | 52 | 12 |
| C/C=C/OC.OS | 56 | 20 |
| C/C=C/OS.CO | 74 | 24 |
| COC(O)CCS | 84 | -19 |
| C.CCC(=O)OS | 106 | -16 |